Computed reactant, transition state and product (gas phase, electronic energies; ±0.6 kcal/mol)

C=CC(CCO)[Se]C → C[Se]C/C=C\CCO ([1,3] shift of a group)

Reactant (Å):
C 0.38 -1.94 1.76
C -0.01 -1.88 0.49
C -0.30 -0.63 -0.29
Se -2.27 -0.56 -0.44
C -2.35 0.63 -1.98
C 0.25 0.67 0.29
C 1.77 0.75 0.19
O 2.26 2.02 0.61
H 0.52 -2.89 2.25
H 0.55 -1.05 2.35
H -0.19 -2.80 -0.05
H 0.04 -0.76 -1.31
H -1.84 0.17 -2.83
H -3.40 0.76 -2.22
H -1.91 1.59 -1.74
H -0.16 1.51 -0.25
H -0.07 0.77 1.33
H 2.08 0.65 -0.85
H 2.24 -0.06 0.75
H 2.09 2.10 1.55

Transition state (Å), 41 kcal/mol above it:
C -0.53 -1.57 1.32
C 0.13 -1.78 0.12
C 0.68 -0.76 -0.63
Se -2.03 -0.28 -0.55
C -3.63 0.71 -1.10
C 1.15 0.55 -0.10
C 2.65 0.49 0.20
O 3.17 1.75 0.60
H -1.06 -2.38 1.80
H -0.44 -0.65 1.87
H -0.00 -2.75 -0.36
H 1.02 -1.01 -1.63
H -3.84 0.51 -2.15
H -4.46 0.34 -0.51
H -3.51 1.78 -0.93
H 0.99 1.34 -0.84
H 0.61 0.83 0.80
H 3.20 0.21 -0.70
H 2.85 -0.27 0.96
H 2.75 2.00 1.42

Product (Å), at -1 kcal/mol:
C -1.06 -0.96 0.20
C 0.08 -1.56 -0.56
C 1.19 -0.91 -0.92
Se -2.35 -0.22 -1.08
C -3.74 0.16 0.23
C 1.53 0.51 -0.60
C 2.65 0.60 0.42
O 3.10 1.93 0.63
H -1.58 -1.71 0.78
H -0.74 -0.16 0.86
H -0.05 -2.59 -0.87
H 1.94 -1.47 -1.47
H -4.56 0.63 -0.30
H -4.08 -0.77 0.69
H -3.36 0.84 0.99
H 1.86 1.02 -1.51
H 0.65 1.05 -0.24
H 3.52 0.05 0.08
H 2.33 0.15 1.36
H 2.35 2.46 0.92

Bond lengths, start to saddle to product (Å; atoms in order): C3–Se4 1.97, 2.75, 3.62; C1–Se4 3.70, 2.72, 1.96


CCOP(F)C(Br)C(C)(C)F → CCOP(Br)C(F)C(C)(C)F

Reactant (Å):
C 0.81 3.65 1.38
C 0.17 3.23 0.08
O -0.23 1.85 0.19
P 0.23 0.82 -0.96
F -1.17 0.67 -1.75
C 0.09 -0.68 0.13
Br 1.74 -0.51 1.18
C -0.02 -2.03 -0.58
C 0.42 -3.21 0.26
C -1.44 -2.25 -1.09
F 0.82 -1.98 -1.70
H 0.12 3.52 2.21
H 1.09 4.70 1.33
H 1.70 3.06 1.58
H -0.72 3.81 -0.13
H 0.87 3.34 -0.75
H -0.72 -0.55 0.84
H 0.24 -4.13 -0.30
H 1.48 -3.14 0.49
H -0.14 -3.24 1.19
H -1.46 -3.19 -1.65
H -1.76 -1.45 -1.74
H -2.12 -2.33 -0.25

Transition state (Å), 51 kcal/mol above it:
C 1.03 3.50 1.61
C 0.42 3.23 0.26
O -0.16 1.91 0.24
P 0.44 0.84 -0.79
F -1.33 0.40 -1.40
C -0.32 -0.62 -0.17
Br 2.06 -0.14 0.87
C -0.24 -1.98 -0.78
C 0.29 -3.01 0.21
C -1.61 -2.40 -1.31
F 0.63 -1.93 -1.85
H 0.28 3.41 2.39
H 1.42 4.52 1.63
H 1.84 2.81 1.81
H -0.39 3.92 0.03
H 1.17 3.30 -0.54
H -0.94 -0.50 0.71
H 0.26 -3.98 -0.27
H 1.30 -2.77 0.50
H -0.34 -3.03 1.10
H -1.51 -3.40 -1.73
H -1.94 -1.71 -2.07
H -2.34 -2.43 -0.51

Product (Å), at 14 kcal/mol:
C 1.17 3.55 1.64
C 0.59 3.18 0.30
O 0.06 1.84 0.36
P 0.77 0.70 -0.54
F -1.68 0.13 -0.93
C -0.63 -0.52 -0.28
Br 2.28 -0.14 0.92
C -0.43 -1.91 -0.87
C 0.16 -2.89 0.13
C -1.71 -2.45 -1.46
F 0.49 -1.80 -1.93
H 0.42 3.43 2.43
H 1.50 4.59 1.63
H 2.03 2.92 1.88
H -0.25 3.82 0.04
H 1.33 3.24 -0.49
H -0.89 -0.57 0.78
H 0.31 -3.85 -0.36
H 1.11 -2.54 0.52
H -0.53 -3.02 0.97
H -1.54 -3.46 -1.83
H -2.05 -1.82 -2.27
H -2.49 -2.48 -0.70

Changing bonds at start, saddle and product (Å; atoms numbered as listed): P4–F5 1.60, 1.93, 2.54; C6–Br7 1.96, 2.65, 3.16; P4–Br7 2.94, 2.52, 2.26; F5–C6 2.63, 1.89, 1.40


NO[C@@H]1CNO[C@H](Cl)O1 → NOC1CNOC=[O+]1.[Cl-] (dissociation)

Reactant (Å):
N -2.32 -0.45 -1.64
O -1.76 0.44 -0.68
C -0.70 -0.14 0.00
C -0.25 0.86 1.04
N 0.92 0.32 1.76
O 1.59 -0.69 0.98
C 1.60 -0.42 -0.37
Cl 2.46 1.16 -0.70
O 0.35 -0.41 -0.93
H -2.64 -1.26 -1.12
H -1.54 -0.75 -2.23
H -1.00 -1.09 0.45
H -1.05 1.02 1.76
H -0.03 1.79 0.52
H 1.63 1.06 1.82
H 2.22 -1.17 -0.85

Transition state (Å), 31 kcal/mol above it:
N -2.45 -0.57 -1.60
O -1.74 0.37 -0.79
C -0.77 -0.19 -0.03
C -0.17 0.83 0.88
N 0.91 0.22 1.67
O 1.80 -0.56 0.77
C 1.49 -0.76 -0.43
Cl 2.59 2.26 0.40
O 0.33 -0.63 -0.95
H -2.81 -1.28 -0.96
H -1.76 -1.01 -2.20
H -1.09 -1.11 0.46
H -0.91 1.16 1.61
H 0.21 1.67 0.30
H 1.60 1.02 1.74
H 2.27 -1.15 -1.06

Product (Å), at 28 kcal/mol:
N -2.50 -0.61 -1.62
O -1.64 0.33 -0.96
C -0.78 -0.23 -0.08
C -0.05 0.81 0.71
N 1.03 0.15 1.43
O 1.99 -0.30 0.41
C 1.51 -0.82 -0.63
Cl 2.31 2.64 1.91
O 0.27 -0.96 -0.92
H -2.98 -1.11 -0.87
H -1.89 -1.26 -2.09
H -1.21 -1.03 0.51
H -0.70 1.23 1.47
H 0.31 1.63 0.08
H 1.61 1.00 1.82
H 2.23 -1.21 -1.34

Changing bonds at start, saddle and product (Å; atoms numbered as listed): C7–Cl8 1.83, 3.32, 4.37